Calculated relative energies of isomers, kcal/mol (electronic energies, gas phase; best shapes found; machine-learned potential, ±0.6 kcal/mol)

| isomer | energy |
|---|---|
| C1CNCOC1 | 0 |
| N=CCCCO | 3 |
| C/N=C/CCO | 5 |
| C=NCCCO | 10 |
| NC/C=C/CO | 11 |
| C=CCNCO | 13 |
| NC/C=C\CO | 13 |
| C[C@H](O)[C@H]1CN1 | 15 |
| C[C@H](O)[C@@H]1CN1 | 15 |
| OCCC1CN1 | 18 |
| C=[NH+][CH-]CCO | 41 |
| OCCC1[CH-][NH2+]1 | 65 |

| isomer | energy |
|---|---|
| O=C(O)C1=C(C=S)CCC1F | 0 |
| O[C@H]1OC(=S)C2=C1[C@@H](F)CC2 | 11 |
| Oc1oc(S)c2c1C(F)CC2 | 15 |
| O=C=C1/C(=C(\O)S)CCC1F | 22 |
| OC(O)=C1C(=C=S)CCC1F | 26 |

| isomer | energy |
|---|---|
| CC(=S)C1=CCC1(C)Cl | 0 |
| C=C/C(C(C)=S)=C(\C)Cl | 0 |
| C/C(S)=C1/C=CC1(C)Cl | 6 |

| isomer | energy |
|---|---|
| C#CCCC=N | 0 |
| C=C=CCC=N | 0 |
| C#C/C=C\CN | 5 |
| C#C/C=C/CN | 5 |
| C#CC/C=N/C | 6 |
| C=C1CC2CN12 | 12 |
| C#CCC1CN1 | 17 |
| C1=C2CC2CN1 | 23 |
| C#CC/C=[NH+]/[CH2-] | 40 |

| isomer | energy |
|---|---|
| C=C(C=O)/C=C(/F)Cl | 0 |
| C=C1/C(=C(/O)F)C1Cl | 32 |
| CC(Cl)(C#CF)C=O | 34 |
| C=C(C#CF)C(O)Cl | 38 |
| CC1=C=C(F)OC1Cl | 41 |
| C=C1/C(=C\F)C1(O)Cl | 41 |

| isomer | energy |
|---|---|
| CC1CC(C)(C)NOCS1 | 0 |
| CC(C)[C@H]1[C@H](C)S[C@H]1ON | 8 |
| CC(C)=CC(C)SCON | 15 |

| isomer | energy |
|---|---|
| CC1(CN)C=C(O)CC1 | 0 |
| C[C@]12CC[C@H](O)[C@H]1NC2 | 10 |
| C=C(C)CCC(O)C=N | 13 |
| CC1(CCC=O)CNC1 | 21 |

| isomer | energy |
|---|---|
| CC1=C(C(C)(C)S)C(N)S1 | 0 |
| CC(=S)C(C=N)C(C)(C)S | 1 |
| CC1=C(C(C)(C)S)CNS1 | 2 |

| isomer | energy |
|---|---|
| CC1(C)C[C@H](O)C(=N)[C@H]1O | 0 |
| C[C@H]1CN=C(CO)[C@@H](O)C1 | 3 |
| C[C@H]1CN=C(CO)[C@H](O)C1 | 3 |
| C=C(C)CC(O)C(=N)CO | 15 |

| isomer | energy |
|---|---|
| N/N=C/CP(O)CNO | 0 |
| NNP(CC=O)CNO | 10 |
| NN1C(O)CP1CNO | 16 |